Isomers by computed energy, kJ/mol (gas phase, electronic energies; best shapes found; machine-learned potential)

N#CCC1=NOC(F)NC1 < N#C/C=C1\CNC(F)ON1 < N#C/C=C(\C/N=C\F)NO < N=C=CC1=CNC(F)ON1 < N=C=C[C@]12CN1[C@H](F)ON2
0, 34 ± 3, 60 ± 3, 126 ± 3, 178 ± 3

[C-]#[N+]C(F)CC(C)=S < C/C(S)=C\C1=NC1F < CC(=S)CC1=NC1F < CC(=S)CC1(F)C=N1 < C=C(S)CC1=NC1F < C=C([S-])CC1=[NH+]C1F
0, 41 ± 2, 52 ± 2, 60 ± 2, 69 ± 2, 279 ± 9